Computed reactant, transition state and product (gas phase, no zero-point energy; machine-learned potential, ±2 kJ/mol)

CC(F)CCC[SiH3] → C=CCCC[SiH3].F (loss of hydrogen fluoride)

20
reactant, positions in Å
C 0.25 -2.26 2.13
C 0.14 -0.95 1.40
F -0.67 -0.09 2.15
C -0.45 -1.09 0.01
C -0.72 0.23 -0.69
C 0.52 1.10 -0.90
Si 0.16 2.62 -1.92
H -0.73 -2.72 2.23
H 0.66 -2.11 3.13
H 0.90 -2.94 1.59
H 1.12 -0.46 1.34
H 0.24 -1.69 -0.58
H -1.38 -1.66 0.10
H -1.46 0.79 -0.12
H -1.18 0.01 -1.66
H 0.92 1.42 0.07
H 1.31 0.53 -1.39
H -0.26 2.22 -3.28
H -0.95 3.39 -1.31
H 1.34 3.49 -2.04

20
transition state, 249 kJ/mol above the reactant
C 0.16 -2.26 2.12
C 0.29 -1.18 1.24
F -1.32 -0.31 2.02
C -0.15 -1.23 -0.17
C -0.54 0.11 -0.79
C 0.61 1.11 -0.87
Si 0.14 2.69 -1.75
H -0.83 -1.49 2.40
H 0.80 -2.30 2.99
H -0.21 -3.20 1.72
H 0.89 -0.33 1.54
H 0.70 -1.65 -0.72
H -0.96 -1.95 -0.25
H -1.36 0.52 -0.20
H -0.92 -0.09 -1.80
H 0.96 1.37 0.13
H 1.46 0.66 -1.39
H -0.34 2.38 -3.11
H -0.93 3.39 -1.01
H 1.31 3.59 -1.85

20
product, 51 kJ/mol relative to the reactant
C 0.12 -2.11 2.08
C 0.67 -1.44 1.06
F -1.06 0.77 2.37
C 0.18 -1.51 -0.35
C -0.43 -0.20 -0.86
C 0.53 0.99 -0.83
Si -0.23 2.54 -1.58
H -0.68 -0.06 2.20
H 0.52 -2.03 3.08
H -0.72 -2.77 1.93
H 1.52 -0.79 1.26
H 1.02 -1.77 -1.00
H -0.55 -2.31 -0.43
H -1.31 0.04 -0.26
H -0.78 -0.36 -1.88
H 0.83 1.23 0.19
H 1.44 0.75 -1.38
H -0.62 2.27 -2.98
H -1.43 2.93 -0.82
H 0.74 3.66 -1.56

Changing bonds at start, saddle and product (Å; atoms numbered as listed): C1–H8 1.09, 1.28, 2.20; C2–F3 1.40, 1.99, 3.09; F3–H8 2.63, 1.34, 0.93


CCC(O)=C=C(CF)NC → CCC(=O)/C=C(/CF)NC ([1,3] hydrogen shift)

22
reactant, positions in Å
C 2.11 -0.15 2.26
C 1.81 0.82 1.13
C 0.35 0.95 0.87
O -0.30 1.53 1.94
C -0.28 0.54 -0.21
C -0.95 0.16 -1.28
C -1.21 1.12 -2.41
F -0.88 0.51 -3.63
N -1.53 -1.09 -1.45
C -1.14 -2.12 -0.52
H 1.74 -1.15 2.02
H 3.18 -0.22 2.44
H 1.63 0.17 3.18
H 2.30 0.50 0.21
H 2.20 1.81 1.38
H -1.24 1.56 1.74
H -0.61 2.01 -2.30
H -2.27 1.37 -2.46
H -1.52 -1.37 -2.42
H -1.60 -3.06 -0.82
H -0.05 -2.25 -0.47
H -1.49 -1.87 0.48

22
transition state, 168 kJ/mol above the reactant
C 1.42 -0.59 2.47
C 1.40 0.39 1.31
C 0.03 0.93 1.05
O -0.59 1.53 2.02
C -0.75 1.09 -0.09
C -0.80 0.46 -1.31
C -1.48 1.23 -2.42
F -1.75 0.40 -3.51
N -0.39 -0.77 -1.65
C 0.00 -1.79 -0.71
H 0.82 -1.47 2.26
H 2.44 -0.92 2.67
H 1.03 -0.12 3.37
H 1.80 -0.06 0.40
H 2.03 1.25 1.54
H -1.36 1.79 1.06
H -0.83 2.03 -2.77
H -2.41 1.64 -2.06
H -0.65 -1.06 -2.58
H -0.35 -2.76 -1.06
H 1.08 -1.84 -0.57
H -0.46 -1.57 0.26

22
product, -92 kJ/mol relative to the reactant
C 1.68 -0.53 2.33
C 1.27 0.42 1.22
C -0.19 0.82 1.28
O -0.73 1.02 2.35
C -0.90 1.12 0.02
C -0.81 0.50 -1.18
C -1.38 1.19 -2.39
F -1.99 0.28 -3.24
N -0.22 -0.70 -1.47
C -0.13 -1.78 -0.51
H 1.18 -1.49 2.23
H 2.75 -0.70 2.32
H 1.40 -0.11 3.30
H 1.53 0.04 0.23
H 1.81 1.37 1.32
H -1.59 1.95 0.09
H -0.58 1.67 -2.95
H -2.11 1.93 -2.08
H -0.41 -1.01 -2.41
H -0.50 -2.70 -0.96
H 0.90 -1.95 -0.18
H -0.73 -1.55 0.36

Bond lengths, start to saddle to product (Å; atoms in order): O4–H16 0.96, 1.26, 2.60; C5–H16 2.40, 1.48, 1.08


CCC(C)=C=C(C)N → CC/C(C)=C/C(C)=N ([1,3] hydrogen shift)

21
reactant, positions in Å
C -0.44 1.11 2.02
C -1.36 0.02 1.50
C -0.88 -0.66 0.24
C -1.76 -1.76 -0.29
C 0.23 -0.31 -0.37
C 1.35 0.11 -0.92
C 1.37 1.19 -1.96
N 2.63 -0.35 -0.54
H -0.31 1.90 1.27
H 0.54 0.71 2.25
H -0.85 1.56 2.92
H -1.50 -0.75 2.26
H -2.36 0.43 1.30
H -2.77 -1.37 -0.49
H -1.87 -2.55 0.46
H -1.37 -2.19 -1.20
H 1.96 2.04 -1.61
H 1.84 0.83 -2.88
H 0.37 1.53 -2.20
H 2.59 -1.19 0.01
H 3.23 -0.49 -1.34

21
transition state, 222 kJ/mol above the reactant
C -0.30 0.77 2.72
C -1.18 -0.01 1.76
C -0.63 -0.18 0.37
C -1.63 -0.79 -0.59
C 0.64 0.14 0.08
C 1.37 0.04 -1.14
C 1.01 0.27 -2.57
N 2.61 -0.19 -0.74
H -0.11 1.77 2.34
H 0.66 0.28 2.86
H -0.79 0.85 3.70
H -1.39 -1.01 2.17
H -2.16 0.47 1.68
H -2.46 -0.11 -0.77
H -2.06 -1.70 -0.15
H -1.19 -1.06 -1.54
H 1.33 1.27 -2.86
H 1.53 -0.44 -3.21
H -0.06 0.19 -2.74
H 2.13 -0.12 0.42
H 3.30 -0.60 -1.37

21
product, -54 kJ/mol relative to the reactant
C -0.33 0.65 2.76
C -1.14 -0.08 1.71
C -0.48 -0.28 0.37
C -1.34 -1.02 -0.62
C 0.77 0.15 0.12
C 1.52 0.04 -1.14
C 0.87 0.42 -2.45
N 2.76 -0.26 -1.05
H -0.05 1.65 2.43
H 0.58 0.11 3.01
H -0.92 0.76 3.68
H -1.43 -1.06 2.09
H -2.09 0.45 1.53
H -2.12 -0.37 -1.03
H -1.85 -1.84 -0.11
H -0.77 -1.44 -1.44
H 1.16 1.45 -2.69
H 1.20 -0.23 -3.25
H -0.22 0.41 -2.41
H 1.34 0.58 0.93
H 3.19 -0.28 -1.98

Bond lengths, start to saddle to product (Å; atoms in order): N8–H20 1.01, 1.26, 2.58; C5–H20 2.54, 1.55, 1.08